Loss of propene, calculated barrier and reaction energy (electronic energies, gas phase; products apart; closed-shell steps only)

barrier, reaction energy in kcal/mol
CCCSC(=O)CCl | C=CC.OC(=S)CCl | 56.0 ± 0.6 | 28.7 ± 0.6
CCCC(C)C(=O)N=O | C/C=C(\O)N=O.C=CC | 57.1 ± 2.1 | 20.6 ± 2.1
C=C(C)C(=C)C#CCCCC | C=C=CC(=C)C(=C)C.C=CC | 64.1 ± 0.5 | 27.7 ± 0.5
C=C(Br)C(=C)C(C)C | C=C=C(C)Br.C=CC | 67.6 ± 0.6 | 37.5 ± 0.6
CC(C)CC(=O)SCS | C=C(O)SCS.C=CC | 68.7 ± 0.6 | 46.3 ± 0.6
CC(C)CC(=O)SCCCO | C=C(O)SCCCO.C=CC | 68.8 ± 0.8 | 47.5 ± 0.8
CCCSC(=O)CC#N | C=CC.N#CCC(=O)S | 70.9 ± 0.6 | 26.5 ± 0.6
CCCSC(=O)CCl | C=CC.O=C(S)CCl | 71.6 ± 0.6 | 25.9 ± 0.6
CCCSC(C)=O | C=CC.CC(=O)S | 74.1 ± 0.5 | 26.0 ± 0.5
COC(=C=CO)C(C)C | C=CC.COC#CCO | 76.0 ± 0.4 | 42.2 ± 0.4
CC(C)CC(=O)SC[Si](C)(C)C | C=CC.CC(=O)SC[Si](C)(C)C | 93.5 ± 2.2 | 25.1 ± 0.8
CC#CCSC(=O)CC(C)C | C=CC.CC#CCSC(C)=O | 102.1 ± 0.8 | 25.0 ± 0.8